Computed activation energies (gas phase, electronic energies; relative to separate molecules; from a machine-learned potential)

reactant: C(=[CH2:3])[OH:4].CO[C:1](OC)=[O:2]
product: CO[C:1](OC)([OH:2])[CH2:3]C=[O:4]
bonds: broken O4-H5; formed C1-C3, O2-H5
barrier: 1.28 ± 0.02 eV

reactant: C=C[OH:3].CO[C:1](OC)=[O:2]
product: C=C[O:3][C:1](OC)(OC)[OH:2]
bonds: broken O3-H4; formed C1-O3, O2-H4
barrier: 1.64 ± 0.02 eV

reactant: CO[C:2](O[CH3:1])=[O:3].O[CH:5]=[CH2:4]
product: CO[C@@:2]1([OH:3])O[CH2:1][C@H:5](O)[CH2:4]1
bonds: broken C1-H6; formed C1-C5, C2-C4, O3-H6
barrier: 3.30 ± 0.02 eV

reactant: C(=[CH2:3])[OH:4].CO[C:1](OC)=[O:2]
product: CO[CH:1](OC)[O:2][CH2:3]C=[O:4]
bonds: broken O4-H5; formed C1-H5, O2-C3
barrier: 3.48 ± 0.02 eV

reactant: C(=[CH2:3])[OH:4].CO[C:1](OCP(C)C)=[O:2]
product: CO[C:1](OCP(C)C)([OH:2])[CH2:3]C=[O:4]
bonds: broken O4-H5; formed C1-C3, O2-H5
barrier: 1.34 ± 0.04 eV

reactant: COC(=O)O[CH2:1]C#[C:2]C.O[CH:4]=[CH2:3]
product: COC(=O)O[CH:1]=C=[C:2](C)[CH:4](O)[CH3:3]
bonds: broken C1-H5; formed C2-C4, H5-C3
barrier: 1.70 ± 0.02 eV

reactant: C=C[OH:3].CC#CCO[C:1](=O)[O:2]C
product: C=C[O:3][C:1](=O)OCC#CC.C[OH:2]
bonds: broken C1-O2, O3-H4; formed C1-O3, O2-H4
barrier: 2.21 ± 0.02 eV

reactant: C(=[CH2:3])[OH:4].COC(=O)OCC[C:1]#[CH:2]
product: COC(=O)OCC[C:1](=[CH2:2])[CH2:3]C=[O:4]
bonds: broken O4-H5; formed C1-C3, C2-H5
barrier: 1.23 ± 0.02 eV

reactant: C=C[OH:3].COC(=O)OCC[C:1]#[CH:2]
product: C=C[O:3][C:1](CCOC(=O)OC)=[CH2:2]
bonds: broken O3-H4; formed C1-O3, C2-H4
barrier: 2.33 ± 0.02 eV

reactant: C(=[CH2:4])[OH:5].OCCCOC(=[O:1])[O:2][CH3:3]
product: C([CH2:4][CH3:3])=[O:5].OCCCOC([OH:1])=[O:2]
bonds: broken O2-C3, O5-H6; formed O1-H6, C3-C4
barrier: 2.10 ± 0.02 eV

reactant: CO[C:1](OCC(F)(F)F)=[O:2].[OH2:3]
product: CO[C:1](OCC(F)(F)F)([OH:2])[OH:3]
bonds: broken O3-H4; formed C1-O3, O2-H4
barrier: 1.95 ± 0.03 eV

reactant: CO[C:2](=O)[O:1]CC(F)(F)F.[OH2:3]
product: CO[C:2](=O)[OH:3].FC(F)(F)C[OH:1]
bonds: broken O1-C2, O3-H4; formed O1-H4, C2-O3
barrier: 2.15 ± 0.03 eV

reactant: C[O:2][C:1](=O)OCC(F)(F)F.[OH2:3]
product: C[OH:2].O=[C:1](OCC(F)(F)F)[OH:3]
bonds: broken C1-O2, O3-H4; formed C1-O3, O2-H4
barrier: 2.25 ± 0.03 eV

reactant: CO[C:1](OCS(C)(=O)=O)=[O:2].[OH2:3]
product: CO[C:1](OCS(C)(=O)=O)([OH:2])[OH:3]
bonds: broken O3-H4; formed C1-O3, O2-H4
barrier: 2.00 ± 0.03 eV

reactant: COC(=O)OC[S:1](C)(=O)=[O:2].[OH2:3]
product: COC(=O)OC[S:1](C)(=O)([OH:2])[OH:3]
bonds: broken O3-H4; formed S1-O3, O2-H4
barrier: 2.01 ± 0.04 eV

reactant: CO[C:2](=O)[O:1]CS(C)(=O)=O.[OH2:3]
product: CO[C:2](=O)[OH:3].CS(=O)(=O)C[OH:1]
bonds: broken O1-C2, O3-H4; formed O1-H4, C2-O3
barrier: 2.13 ± 0.03 eV

reactant: CO[C:1](OCF)=[O:2].[OH2:3]
product: CO[C:1](OCF)([OH:2])[OH:3]
bonds: broken O3-H4; formed C1-O3, O2-H4
barrier: 1.98 ± 0.02 eV

reactant: CO[C:2](=O)[O:1]CF.[OH2:3]
product: CO[C:2](=O)[OH:3].FC[OH:1]
bonds: broken O1-C2, O3-H4; formed O1-H4, C2-O3
barrier: 2.15 ± 0.02 eV

reactant: C[O:2][C:1](=O)OCF.[OH2:3]
product: C[OH:2].O=[C:1](OCF)[OH:3]
bonds: broken C1-O2, O3-H4; formed C1-O3, O2-H4
barrier: 2.19 ± 0.02 eV

reactant: COC(=O)O[CH2:1][F:2].[OH2:3]
product: COC(=O)O[CH2:1][OH:3].[FH:2]
bonds: broken C1-F2, O3-H4; formed C1-O3, F2-H4
barrier: 2.65 ± 0.03 eV